Addition, calculated reaction energy (electronic energies, gas phase; relative to separate molecules; from a machine-learned potential, ±0.8 kcal/mol)

(reaction energy; kcal/mol)
- C=COCP.N/N=N/C(O)F → C[C@@H](OCP)O[C@H](F)/N=N/N: -18
- N=NC(=O)Cl.PC1OCO1 → [NH-]/[N+](PC1OCO1)=C(/O)Cl: 7
- CC(N)/C=C/O.[SiH3]CC=S → C[C@@H](N)[C@H](C=O)[C@H](S)C[SiH3]: -28
- C/N=C(\F)N=N.C=C(F)OC#N → C=N[C@@](F)(N=N)[C@@](C)(F)OC#N: -30
- C#CCC1CN1.CC(=O)C(O)P → C[C@@](O)(C=C=C[C@H]1CN1)[C@H](O)P: -11
- CC(N)/C=C/O.[SiH3]CC=S → C[C@@H](N)/C=C/O[C@@H](S)C[SiH3]: -11
- COC#CC=N.C[C@@H]1[C@@H]2S[C@]12O → COC#C[C@H](N)O[C@]12S[C@H]1[C@H]2C: -14
- B1CCCC1.C=C1C(=O)C1Br → OC1=C(C[C@@H]2BCCC2)[C@@H]1Br: -21
- C#CCC(F)=S.NC1=NC1Cl → C=C(CC(F)=S)N1C(N)=C1Cl: 4
- B1CCCC1.C=C1C(=O)C1Br → C=C1[C@@H](Br)[C@H]1OB1CCCC1: -64
- C#C/C=C/C=C.CC1P/C1=N/O → C=C/C=C/C(=C)P1/C(=N/O)C1C: -39
- CC1=CNNS1.CSSNC=S → CSSNC(S)N1C=C(C)SN1: -7